Computed reactions and their energies (gas phase, no zero-point energy; reactants and products apart; closed-shell steps only)

reaction, reaction energy (kcal/mol)
C=C1CO[C@@]12C[C@@H]2C>>C=CCC1=C(C)CO1  -7.7 ± 0.3
C=C1CO[C@@]12C[C@@H]2C>>C=C1CC(C)CC1=O  -53.2 ± 0.3
C=C1CO[C@@]12C[C@@H]2C>>C=CC1(C)OCC1=C  -9.6 ± 0.3
C=C1CO[C@@]12C[C@@H]2C>>C=C=C1CC1C.C=O  +28.6 ± 0.3
C=C1CO[C@@]12C[C@@H]2C>>C=C(CO)C1=CC1C  +8.7 ± 0.3
C=C1CO[C@@]12C[C@@H]2C>>C/C=C/C1=C(C)CO1  -12.6 ± 0.3
C=C/C=C(/CN)C(C)C(C)=N>>C/C=C\C(CN)=C(\C)C(C)=N  +2.4 ± 0.8
C=C/C=C(/CN)C(C)C(C)=N>>C=C=C/C(=C/C)CN.CC=N  +39.3 ± 0.8
SC=C=C=CS>>S=CC=C=CS  -10.2 ± 0.4
SC=C=C=CS>>S/C=C/C1=CS1  +4.2 ± 0.5
SC=C=C=CS>>C#C/C(S)=C/S  -7.7 ± 0.4
SC=C=C=CS>>S[C]C=C=CS  +36.0 ± 0.4
CC1(O)NNCP1>>CC(=O)PCNN  +6.9 ± 0.5
CC1(O)NNCP1>>CC(=O)NNCP  -6.5 ± 0.5
CC1(O)NNCP1>>CC1=PCNN1.O  +9.0 ± 0.5
CC1(O)NNCP1>>CC1=NNCP1.O  +0.9 ± 0.5
CC1(O)NNCP1>>C/C(O)=N/NCP  +0.6 ± 0.5
CC1(O)NNCP1>>CC(=N)O.N=CP  -0.4 ± 0.5
CC1(O)NNCP1>>C=NNC(C)(O)P  +13.5 ± 0.5
CC1(O)NNCP1>>CC(N)(O)PC=N  -13.5 ± 0.5
CC1(O)NNCP1>>CC1(O)[NH2+]N[CH-]P1  +67.3 ± 0.5
CC/C=C/N[SiH3]>>CCC([SiH3])C=N  +11.9 ± 0.4
CC/C=C/N[SiH3]>>CCC/C=[NH+]/[SiH2-]  +31.6 ± 0.5
CC/C=C/N[SiH3]>>CCC/C=N/[SiH3]  +1.3 ± 0.4
CC/C=C/N[SiH3]>>CC/[C-]=C/[NH2+][SiH3]  +74.1 ± 0.4
CCCC(C=N)C(=N)S>>CCC[C@@H]1C(=N)S[C@H]1N  -5.7 ± 0.6
CCCC(C=N)C(=N)S>>CCCC(C=N)C(N)=S  -11.7 ± 0.6
CCCC(C=N)C(=N)S>>CCCC(C#N)C=N.S  +7.6 ± 0.6
CCCC(C=N)C(=N)S>>CCCC1CNSC1=N  -2.7 ± 0.6
CNC(C)(N)CP>>CC(=N)CP.CN  +13.3 ± 0.5
CNC(C)(N)CP>>C=C(C)NC.NP  +11.7 ± 0.5
CNC(C)(N)CP>>C/N=C(\C)CP.N  +8.8 ± 0.5
CNC(C)(N)CP>>CN/C(C)=C\P.N  +10.1 ± 0.5
CNC(C)(N)CP>>C/N=C(/C)N.CP  +5.7 ± 0.5
CNC(C)(N)CP>>C=C(N)CP.CN  +16.9 ± 0.5
CNC(C)(N)CP>>CNC(C)(P)CN  +5.3 ± 0.5
C/C=C\Cl.NSC(O)C=O>>CC[C@@H](Cl)O[C@@H](C=O)SN  -17.6 ± 0.7
C/C=C\Cl.NSC(O)C=O>>C[C@@H](CCl)NS[C@H](O)C=O  -20.4 ± 0.7
C/C=C\Cl.NSC(O)C=O>>C[C@@H](CCl)O[C@H](C=O)SN  -10.9 ± 0.7
C/C=C\Cl.NSC(O)C=O>>C/C(=C\Cl)[C@@H](O)[C@@H](O)SN  -14.9 ± 0.7
C/C=C\Cl.NSC(O)C=O>>CC[C@@H](Cl)NS[C@H](O)C=O  -21.7 ± 0.7
Cl/C=C1/CCS1.O=COPCF>>O=COP(CF)C1(CCl)CCS1  -28.5 ± 0.8
Cl/C=C1/CCS1.O=COPCF>>O=COP(CF)[C@@H](Cl)[C@H]1CCS1  -27.6 ± 0.8
C=C(C)OC(C)(F)P(C)S>>CC1(C)OC(C)(F)P1(C)=S  -19.9 ± 0.7
C=C(C)OC(C)(F)P(C)S>>C=C(C)O.CC(F)=P(C)=S  +23.5 ± 0.7
C=C(C)OC(C)(F)P(C)S>>C=C(F)P(C)S.CC(C)=O  +8.7 ± 0.7
C=C(C)OC(C)(F)P(C)S>>C=C(C)O.C=C(F)P(C)S  +19.7 ± 0.7
C=C(C)OC(C)(F)P(C)S>>C=C(C)OP(C)(S)=C(C)F  +21.3 ± 0.7
C=C(C)OC(C)(F)P(C)S>>C=C=C.CP(S)C(C)(O)F  +27.4 ± 0.7
COC(=O)OP1OO1>>COC(=O)OP(=O)=O  -77.0 ± 0.6
FC#CC1OO1.O=BCN=C=O>>O=BCN1C(=O)C(C2OO2)=C1F  -32.6 ± 0.8
FC#CC1OO1.O=BCN=C=O>>O=[B-]1C[N+]#COC(C2OO2)=C1F  +28.9 ± 0.8